Hydrogen shift, calculated (electronic energies, gas phase; closed-shell steps only)

(barrier; kcal/mol)
CC1=CO[BH2-]C(=O)C1=[NH2+]>>CC1=COBC(=O)C1N  23.6 ± 0.6
C=N[BH-](C(C)=O)c1n[nH+]sn1>>C=N[BH-](C(C)=[OH+])c1nnsn1  33.8 ± 0.8
NC1=CNN=CC1N>>NC1=C[N-][NH2+]C=C1N  43.9 ± 0.6
C#CC1=CNNC2=C1C2=O>>C#CC1C=[NH+]N=C2C([O-])=C21  54.3 ± 0.7
O=C(F)[C@@H]1[C@H]2NN21>>[O-]/C(F)=C1\C2[NH2+]N12  59.5 ± 0.5
CC1=CC(C)CN(C)C1>>CC1=C[C-](C)C[NH+](C)C1  67.8 ± 0.6
CCN1N(C)CNCC1(C)C>>CC[NH+]1N(C)[CH-]NCC1(C)C  71.5 ± 0.8
COP1OCCN1C>>COP1O[CH-]C[NH+]1C  79.8 ± 0.6
CCN1CCOCC1=O>>CC[NH+]1CCOC=C1[O-]  84.7 ± 0.6
CC[C@@H]1ON(C)[C@H]1NC>>CCC1[OH+]N(C)[C-]1NC  85.1 ± 0.7
CCC1C=C(C)OC1>>CCC1=C[C-](C)[OH+]C1  86.4 ± 0.3
CC1CCN2C1=CCC2(Cl)Cl>>CC1[CH-]C[NH+]2C1=CCC2(Cl)Cl  91.5 ± 0.8